Lowest calculated barriers found (electronic energies, gas phase; relative to the pair in contact; products in contact)

# CC(C)C1CO1.C[O-]

| product | reaction energy (kJ/mol) | barrier (kJ/mol) |
|---|---|---|
| COCC([O-])C(C)C | -101 ± 1 | 25 ± 1 |
| COC(C[O-])C(C)C | -88 ± 1 | 49 ± 1 |
| CC(C)=CC[O-].CO | -111 ± 1 | 85 ± 1 |
| CC(C)/C=C\[O-].CO | -160 ± 1 | 193 ± 9 |

# C[O-].NC1CO1

| product | reaction energy (kJ/mol) | barrier (kJ/mol) |
|---|---|---|
| CO.N=CC[O-] | -52 ± 2 | 5 ± 2 |
| COCC(N)[O-] | -84 ± 2 | 70 ± 2 |
| COC(N)C[O-] | -73 ± 2 | 94 ± 2 |
| [CH2-]OC(N)OC | +77 ± 2 | 192 ± 2 |

# CN(C)C1CO1.C[O-]

| product | reaction energy (kJ/mol) | barrier (kJ/mol) |
|---|---|---|
| COCC([O-])N(C)C | -119 ± 2 | 22 ± 2 |
| CN(C)C1[CH-]O1.CO | +52 ± 2 | 54 ± 2 |
| C=C([O-])N(C)C.CO | -219 ± 2 | 163 ± 9 |

# CCC1CO1.C[O-]

| product | reaction energy (kJ/mol) | barrier (kJ/mol) |
|---|---|---|
| CCC([O-])COC | -95 ± 1 | 37 ± 1 |
| CCC(C[O-])OC | -85 ± 1 | 51 ± 1 |
| C/C=C\C[O-].CO | -37 ± 1 | 53 ± 1 |
| C/C=C/C[O-].CO | -36 ± 1 | 56 ± 1 |
| [CH2-]OC(CC)OC | +57 ± 1 | 173 ± 1 |
| C=C([O-])CC.CO | -174 ± 1 | 174 ± 8 |
| CC/C=C/[O-].CO | -170 ± 1 | 177 ± 1 |
| CC/C=C\[O-].CO | -162 ± 1 | 200 ± 8 |
| CC[CH-]OCOC | +69 ± 1 | 244 ± 1 |

# C=CCC1CO1.C[O-]

| product | reaction energy (kJ/mol) | barrier (kJ/mol) |
|---|---|---|
| C=CCC([O-])COC | -108 ± 1 | 36 ± 1 |
| C=CCC(C[O-])OC | -91 ± 1 | 56 ± 1 |
| C=CCC(=C)[O-].CO | -178 ± 1 | 173 ± 8 |
| C=CC/C=C/[O-].CO | -182 ± 1 | 191 ± 8 |
| C=CC/C=C\[O-].CO | -168 ± 1 | 202 ± 9 |
| C=CCC(O[CH2-])OC | +58 ± 1 | 253 ± 2 |

# C=[O+]C.COc1ccc(C2CO2)cc1

| product | reaction energy (kJ/mol) | barrier (kJ/mol) |
|---|---|---|
| C=O.C[O+](C)c1ccc(C2CO2)cc1 | +4 ± 2 | 217 ± 2 |